Computed barriers for different R in [R]CC(C)O (loss of water) (gas phase, electronic energies; products apart; closed-shell steps only; lowest routes found; machine-learned potential)

R = phosphonooxy: CC(O)COP(=O)(O)O → C/C=C/OP(=O)(O)O.O

barrier, reaction energy (kJ/mol)
peroxycarboxy: 240 ± 1, 52 ± 1
dimethoxyphosphoryl: 285 ± 3, 70 ± 3
phosphono: 289 ± 3, 71 ± 2
dimethylphosphoryl: 290 ± 2, 70 ± 2
sulfooxy: 313 ± 3, 69 ± 3
phosphonooxy: 329 ± 3, 79 ± 3